Loss of hydrogen bromide, calculated barrier and reaction energy (gas phase, electronic energies; products apart; closed-shell steps only)

(barrier, reaction energy; kcal/mol)
- BC1=CCC(C)(Br)N1 → Bc1ccc(C)[nH]1.Br: 13.1 ± 0.6, -6.4 ± 0.6
- BC1=CCC(C)(Br)N1 → BC1=CCC(=C)N1.Br: 21.5 ± 0.6, +23.1 ± 0.6
- BrCC1(Br)OCCCO1 → Br.BrC=C1OCCCO1: 32.0 ± 0.6, +29.3 ± 0.7
- CSC(=N)Br → Br.CSC#N: 35.6 ± 0.4, +10.0 ± 0.5
- O=COC(O)(Br)CF → Br.O=COC(=O)CF: 36.3 ± 0.6, +8.8 ± 0.6
- O=C(CO)C(=S)Br → Br.O=C1COC1=S: 39.8 ± 0.5, +17.6 ± 0.5
- C#C[Si@H]1C[C@@](Br)(C#N)S1 → Br.C#C[SiH]1C=C(C#N)S1: 43.0 ± 2.1, +15.3 ± 0.6
- ONCC(Br)OBr → Br.ON/C=C/OBr: 51.5 ± 0.5, +22.9 ± 0.5
- C=C1COC1(S)CBr → Br.C=C1COC(=S)C1: 51.7 ± 0.6, -13.7 ± 0.6
- ClC1=C=C(CCBr)CN=C1 → Br.C=CC1=C=C(Cl)C=NC1: 57.1 ± 0.7, +17.5 ± 0.7
- CC1(C)N=C(Br)C1(C)S → Br.CC(=S)C1=NC1(C)C: 58.0 ± 0.7, +30.1 ± 0.7
- OCC(Br)CF → Br.OC/C=C\F: 58.1 ± 0.4, +22.9 ± 0.4